Computed reactant, transition state and product (gas phase, electronic energies; ±2 kJ/mol)

CNC/C(=N/Br)[SiH2]N → CNCC#N.N[SiH2]Br

18
reactant, positions in Å
C 1.959 1.498 0.630
N 0.622 1.455 1.209
C -0.439 1.384 0.222
C -0.358 0.127 -0.642
N -0.097 0.364 -1.867
Br 0.101 -1.233 -2.959
Si -0.558 -1.579 0.180
N -1.827 -2.528 -0.435
H 2.203 0.641 -0.009
H 2.690 1.554 1.433
H 2.049 2.399 0.025
H 0.542 0.697 1.874
H -0.383 2.259 -0.426
H -1.400 1.397 0.738
H -0.891 -1.300 1.592
H 0.754 -2.238 0.081
H -1.873 -2.760 -1.412
H -2.740 -2.483 -0.015

18
transition state, 99 kJ/mol above the reactant
C 1.962 1.580 0.716
N 0.646 1.326 1.278
C -0.430 1.430 0.369
C -0.320 0.360 -0.789
N 0.047 0.498 -1.921
Br 0.066 -1.958 -2.748
Si -0.536 -1.586 -0.223
N -1.921 -2.481 -0.556
H 2.219 0.895 -0.100
H 2.707 1.488 1.501
H 1.995 2.598 0.330
H 0.606 0.464 1.804
H -0.440 2.404 -0.110
H -1.377 1.227 0.860
H -0.943 -1.108 1.149
H 0.846 -2.032 -0.007
H -2.096 -2.912 -1.445
H -2.673 -2.538 0.109

18
product, -193 kJ/mol relative to the reactant
C 0.888 1.600 1.151
N -0.336 1.045 1.717
C -1.530 1.518 1.053
C -1.675 0.994 -0.324
N -1.741 0.471 -1.352
Br 2.236 -2.232 -3.254
Si 1.351 -1.999 -1.222
N -0.299 -2.347 -1.086
H 0.950 1.525 0.061
H 1.742 1.081 1.579
H 0.959 2.652 1.432
H -0.310 0.034 1.666
H -1.528 2.606 1.021
H -2.413 1.213 1.613
H 1.563 -0.594 -0.857
H 2.101 -2.929 -0.369
H -0.621 -3.296 -1.173
H -0.983 -1.689 -1.434

Bond lengths, start to saddle to product (Å; atoms in order): C4–Si7 1.90, 2.04, 4.35; N5–Br6 1.94, 2.59, 5.17; Br6–Si7 3.23, 2.62, 2.23


C/C=C/C(N)CS → CC[C@@H]1SC[C@H]1N

18
reactant, positions in Å
C -0.749 1.779 -1.968
C -0.854 0.698 -0.940
C 0.065 0.445 -0.008
C -0.054 -0.624 1.039
N -0.011 -0.098 2.409
C 1.063 -1.656 0.922
S 1.019 -2.638 -0.595
H -0.795 1.364 -2.976
H 0.185 2.328 -1.865
H -1.574 2.485 -1.877
H -1.744 0.078 -0.967
H 0.969 1.053 0.032
H -1.007 -1.139 0.911
H 0.872 0.373 2.566
H -0.731 0.604 2.526
H 0.963 -2.375 1.733
H 2.036 -1.172 1.022
H 1.085 -1.609 -1.448

18
transition state, 230 kJ/mol above the reactant
C -0.574 1.202 -2.254
C -0.786 0.212 -1.122
C -0.020 0.503 0.100
C 0.007 -0.496 1.188
N 0.126 0.033 2.547
C 1.180 -1.505 0.998
S 1.628 -1.886 -0.687
H -1.143 0.916 -3.137
H 0.479 1.243 -2.529
H -0.889 2.204 -1.961
H -1.850 0.111 -0.879
H 0.587 1.396 0.182
H -0.917 -1.080 1.147
H 0.958 0.606 2.620
H -0.660 0.638 2.753
H 1.029 -2.406 1.590
H 2.060 -0.992 1.397
H -0.477 -0.807 -1.439

18
product, -18 kJ/mol relative to the reactant
C -0.391 0.954 -2.361
C -0.831 0.283 -1.068
C 0.294 0.160 -0.069
C 0.052 -0.659 1.215
N -0.387 -0.005 2.426
C 1.457 -1.258 1.275
S 1.693 -0.952 -0.519
H -1.225 1.065 -3.053
H 0.380 0.364 -2.856
H 0.020 1.945 -2.166
H -1.639 0.859 -0.606
H 0.701 1.144 0.181
H -0.658 -1.454 0.979
H 0.169 0.820 2.611
H -1.353 0.284 2.361
H 1.535 -2.297 1.581
H 2.140 -0.643 1.861
H -1.222 -0.715 -1.278

Bond lengths, start to saddle to product (Å; atoms in order): S7–H18 1.34, 2.48, 3.02; C2–H18 3.06, 1.11, 1.09; C3–S7 3.28, 3.01, 1.84